Calculated relative energies of isomers, kcal/mol (gas phase, electronic energies; best shapes found; from a machine-learned potential)

| isomer | energy |
|---|---|
| C=C1C#[N+]C=C[N-]1 | 0.0 |
| CC1=C=N[C]C=N1 | 9.6 ± 2.1 |
| CC1=C=NC#CN1 | 53.2 ± 2.1 |

| isomer | energy |
|---|---|
| C=C1CCOCC1(C)C(C)=O | 0.0 |
| C=C(O)C1(C)COCCC1=C | 11.6 ± 0.4 |
| C=CC(=C)C(C)(CO)C(=C)O | 26.8 ± 0.5 |

| isomer | energy |
|---|---|
| CCC1=CC1N(C)C=O | 0.0 |
| CCC1(N(C)C=O)C=C1 | 4.2 ± 0.6 |
| CCC1=CC1O/C=N/C | 16.8 ± 0.6 |

| isomer | energy |
|---|---|
| C[C@@H]1CCC[C@@H](CO)C1=N | 0.0 |
| CC1=C(N)C(CO)CCC1 | 3.0 ± 0.7 |
| CC(C#N)CCCCCO | 6.5 ± 0.7 |